Loss of hydrogen bromide, calculated barrier (gas phase, no zero-point energy; relative to separate molecules; closed-shell steps only; machine-learned potential, ±0.6 kcal/mol)

barrier in kcal/mol
C=C(OC)C(O)(Br)OC>>Br.C=C(OC)C(=O)OC  13
BrC1=CNOC1.O=C(Br)PNO>>Br.Brc1cnoc1.O=CPNO  33
C[C@@H](O)[C@@](C)(O)Br>>Br.CC(C)(O)C=O  56
C/C=C(/Br)C(C)O>>Br.CC#CC(C)O  60
C[C@@H](Br)[C@@](C)(Cl)N(C)N=C=O>>Br.C=CC(C)(Cl)N(C)N=C=O  61
C/C=C(/Br)C(C)O>>Br.CC=C=C(C)O  65